Calculated relative energies of isomers, kcal/mol (electronic energies, gas phase; best shapes found; ±0.6 kcal/mol)

isomer,energy
C=C(C)C(F)(CS)OC,0.0
COC[C@H](C)[C@@]1(F)CS1,6.1
COC/C(C)=C(\F)CS,8.8
C=C(COC)C(F)CS,10.5

isomer,energy
FC1=C=CCC=C1[SiH3],0.0
C=CC1=CC([SiH3])=C1F,14.9
FC1=C([SiH3])C2CC=C12,24.0
FC1=C2C=C[C@H]2[C@@H]1[SiH3],26.5
FC1=C2CCC2C1=[SiH2],30.2
F[C@]12[SiH2][C@H]1[C@H]1CC=C12,37.8